Loss of water, calculated (gas phase, no zero-point energy; products apart; closed-shell steps only; ±0.7 kcal/mol)

barrier, reaction energy in kcal/mol
- NCC(O)(O)OSBr → NCC(=O)OSBr.O: 44.4, 7.2
- CC1=NCCC1(O)C=C=O → CC1=NCC=C1C=C=O.O: 61.3, 5.8
- COCC(C)C(=N)O → COCC(C)C#N.O: 65.9, 8.8
- CC(C)(O)CC(C)(Br)C=C=N → C=C(C)CC(C)(Br)C=C=N.O: 70.6, 14.8
- C[C@H](O)[C@@](C)(O)C(N)=O → C=CC(C)(O)C(N)=O.O: 74.2, 19.2
- CO/C(SCCO)=C(\C)O → C=C=C(OC)SCCO.O: 92.7, 35.4